Partners for ClC/C=C/CCl: lowest calculated barriers found (electronic energies, gas phase; relative to the pair in contact; products in contact; ±0.5 kcal/mol)

| partner | products | barrier (kcal/mol) | reaction energy (kcal/mol) |
|---|---|---|---|
| methoxide | C=C=CCCl.CO.[Cl-] | 3.1 | -18.3 |
| hydroxide | ClC/[C-]=C/CCl.O | 5.9 | 2.4 |
| protonated formaldehyde | [OH+]=CC(CCl)CCCl | 9.9 | -30.6 |
| cyanide | N#CC/C=C/CCl.[Cl-] | 13.2 | -34.6 |
| borohydride | B.C/C=C/CCl.[Cl-] | 15.7 | -14.4 |
| chloride | C=CC(Cl)CCl.[Cl-] | 20.1 | 0.8 |